Isomers by computed energy, kcal/mol (electronic energies, gas phase; best shapes found; ±0.6 kcal/mol)

isomer,energy
N[C@@H]1[SiH2]S[C@H]1O,0.0
NC([SiH3])C(=O)S,8.4
NC([SiH3])C(O)=S,9.4
N/C([SiH3])=C(\O)S,19.9

isomer,energy
C=NOC(C)C#CC,0.0
CC=C=C(C)CN=O,5.5
CC1=C=C(C)ONC1,17.4

isomer,energy
C=C1CCNC(=S)C1=O,0.0
S=C1NCCC2=C1OC2,28.3
SC1=NCCC2=C1OC2,40.8
SC1=C2OCC2=CCN1,45.9
SC1=C2OC=C2CCN1,50.6
[S-]C1=C2OCC2CC=[NH+]1,53.7
[S-]C1=C2OCC2=CC[NH2+]1,58.7

isomer,energy
CO[C@@](C)(CN)[C@]1(C)NO1,0.0
C=C(C)C(CN)(OC)ON,1.5
C=C(ON)C(C)(CN)OC,1.5
CO[C@@]1(C)CN[C@@]1(C)ON,4.9

isomer,energy
CC12CCCC1=NCO2,0.0
C=CCC(N=C)C(C)=O,20.2
C=CCC1=C(C)OCN1,21.4
C=C=C(CC=C)NCO,45.0
C=CCC1=[NH+][CH-]OC1C,56.1

isomer,energy
CBOC(O)CC(=O)O,0.0
BOC(C)(O)CC(=O)O,11.7
C[BH2-]OC(=[OH+])CC(=O)O,28.5
C[BH2-]O/C(O)=C\C(O)=[OH+],32.9